Easiest reactions found, calculated (gas phase, electronic energies; reactants and products apart)

From CN.Cl[SiH2]c1ccccc1
1. CN[SiH](Cl)c1ccccc1.[H][H]; barrier 36.4 ± 0.7 kcal/mol, ΔE -13.9 ± 0.7 kcal/mol
2. CN[SiH2]Cl.c1ccccc1; barrier 47.8 ± 0.7 kcal/mol, ΔE -15.8 ± 0.7 kcal/mol
3. CN[C@@H]1C=C[C@@H]([SiH2]Cl)C=C1; barrier 50.8 ± 0.8 kcal/mol, ΔE +16.1 ± 0.8 kcal/mol  (addition)
4. CN[C@H]1C=CC=C[C@@H]1[SiH2]Cl; barrier 56.8 ± 0.7 kcal/mol, ΔE +14.9 ± 0.7 kcal/mol  (addition)
5. CNC1CC=CC=C1[SiH2]Cl; barrier 60.5 ± 0.7 kcal/mol, ΔE +13.9 ± 0.7 kcal/mol  (addition)
6. CNC1C=CC=C([SiH2]Cl)C1; barrier 65.4 ± 0.7 kcal/mol, ΔE +14.8 ± 0.7 kcal/mol  (addition)
7. NCC1([SiH2]Cl)C=CCC=C1; barrier 76.3 ± 0.7 kcal/mol, ΔE +9.3 ± 0.7 kcal/mol  (addition)

From CN.Cl[SiH2]c1ccc(Cl)cc1
1. CN[SiH](Cl)c1ccc(Cl)cc1.[H][H]; barrier 35.2 ± 0.8 kcal/mol, ΔE -14.4 ± 0.8 kcal/mol
2. CN[SiH2]Cl.Clc1ccccc1; barrier 42.7 ± 0.8 kcal/mol, ΔE -15.9 ± 0.8 kcal/mol
3. NCC1C=C(Cl)CC=C1[SiH2]Cl; barrier 68.5 ± 2.2 kcal/mol, ΔE +6.1 ± 0.8 kcal/mol  (addition)
4. C.N[SiH](Cl)c1ccc(Cl)cc1; barrier 78.6 ± 0.8 kcal/mol, ΔE -39.4 ± 0.8 kcal/mol
5. C[NH2+][SiH](Cl)[C-]1C=CC(Cl)C=C1; barrier 80.8 ± 0.8 kcal/mol, ΔE +19.8 ± 0.8 kcal/mol  (addition)